Ring closure (ring of 4), calculated reaction energy (gas phase, no zero-point energy; machine-learned potential, ±0.03 eV)

(reaction energy; eV)
O=C1CN=C(F)SC1=C=S>>FC1=NCC2=C(S1)C(=S)O2  1.04
C=C(C)C(=S)C(F)(Br)SC>>CSC(F)(Br)C1=C(C)CS1  -0.12
CN1[C@@H]2CC[C@@]21OC#CCl>>C[N+]12/C(=[C-]\Cl)OC13CCC32  1.55
FC1=NCC2C=C1OC2>>FC1=C2OC[C@@H]3CN1[C@H]23  0.95
CCC(Br)=C=CC=O>>CC/C(Br)=C1\C=CO1  0.66
C=CC1=CCC(=O)[SiH]1Br>>O=C1C[C@@H]2CC=C2[Si@H]1Br  0.79